Calculated reactions, lowest barriers found (electronic energies, gas phase; products apart; machine-learned potential, ±0.03 eV)

From CC[C@H](C)C[C@](N)(C=S)[SiH2]C

| product | reaction energy (eV) | barrier (eV) | kind |
|---|---|---|---|
| C=C(C)CC.C[SiH2]/C(N)=C/S | 0.66 | 1.73 |  |